Computed reactant, transition state and product (gas phase, electronic energies; ±0.6 kcal/mol)

CNN[C@H](C)NO[C@@H](C)N → CC=N.CNNC(C)NO

Reactant (Å):
C -2.926 1.408 -0.283
N -2.474 0.315 -1.128
N -1.072 0.057 -0.991
C -0.843 -1.190 -0.273
C -1.479 -1.259 1.110
N 0.604 -1.402 -0.257
O 1.178 -0.371 0.563
C 2.217 0.275 -0.197
C 2.632 1.460 0.641
N 3.337 -0.567 -0.486
H -2.902 1.105 0.762
H -2.316 2.314 -0.392
H -3.954 1.653 -0.545
H -2.606 0.580 -2.094
H -0.641 0.809 -0.460
H -1.241 -1.992 -0.896
H -1.295 -2.237 1.561
H -1.058 -0.495 1.762
H -2.555 -1.120 1.033
H 0.774 -2.250 0.276
H 1.778 0.582 -1.147
H 3.381 2.041 0.110
H 3.058 1.116 1.584
H 1.775 2.092 0.862
H 3.752 -0.909 0.371
H 3.036 -1.361 -1.035

Transition state (Å), 60 kcal/mol above it:
C -2.818 1.309 -0.084
N -2.349 0.224 -0.930
N -0.948 -0.037 -0.765
C -0.741 -1.312 -0.086
C -1.341 -1.380 1.314
N 0.696 -1.580 -0.121
O 1.356 -0.577 0.672
C 2.322 0.553 -0.687
C 2.475 1.734 0.201
N 3.276 -0.380 -0.677
H -2.811 0.996 0.959
H -2.209 2.217 -0.174
H -3.843 1.553 -0.362
H -2.460 0.500 -1.895
H -0.542 0.691 -0.183
H -1.196 -2.077 -0.716
H -1.176 -2.367 1.748
H -0.875 -0.637 1.960
H -2.414 -1.208 1.267
H 0.838 -2.440 0.403
H 1.598 0.612 -1.497
H 3.085 2.471 -0.326
H 2.999 1.448 1.111
H 1.517 2.184 0.444
H 2.616 -0.785 0.294
H 3.103 -1.055 -1.416

Product (Å), at 10 kcal/mol:
C -3.110 0.311 0.656
N -2.519 -0.551 -0.357
N -1.088 -0.528 -0.330
C -0.547 -1.773 0.211
C -1.098 -2.175 1.573
N 0.903 -1.620 0.184
O 1.277 -0.679 1.205
C 2.348 1.913 -1.674
C 3.260 2.947 -1.105
N 1.766 1.057 -0.936
H -2.949 -0.114 1.645
H -2.691 1.326 0.646
H -4.182 0.378 0.480
H -2.777 -0.197 -1.267
H -0.774 0.228 0.275
H -0.767 -2.558 -0.516
H -0.672 -3.132 1.880
H -0.838 -1.428 2.322
H -2.178 -2.284 1.523
H 1.312 -2.491 0.509
H 2.205 1.926 -2.756
H 4.264 2.828 -1.514
H 3.295 2.859 -0.023
H 2.916 3.944 -1.382
H 1.629 0.055 0.669
H 1.178 0.416 -1.467

Changing bonds at start, saddle and product (Å; atoms numbered as listed): O7–C8 1.44, 2.01, 4.02; N10–H25 1.01, 1.24, 1.90; O7–H25 2.64, 1.33, 0.97


CSC/C(O)=C/F → C=C(O)CF.C=S

Reactant (Å):
C -1.020 -1.209 1.421
S 0.738 -1.453 1.131
C 0.842 -0.747 -0.537
C 0.694 0.729 -0.565
O 1.749 1.408 -0.048
C -0.387 1.336 -1.051
F -0.447 2.690 -1.031
H -1.613 -1.782 0.710
H -1.280 -0.154 1.357
H -1.227 -1.565 2.426
H 1.827 -1.022 -0.913
H 0.088 -1.214 -1.169
H 1.550 2.349 -0.078
H -1.247 0.856 -1.482

Transition state (Å), 44 kcal/mol above it:
C -0.971 -1.013 1.376
S 0.512 -1.712 1.009
C 1.081 -0.771 -0.864
C 0.767 0.565 -0.639
O 1.671 1.371 -0.053
C -0.614 0.901 -0.559
F -0.848 2.203 -0.190
H -1.883 -1.515 1.075
H -0.961 0.141 0.391
H -1.033 -0.398 2.267
H 2.125 -1.047 -0.880
H 0.440 -1.311 -1.545
H 1.236 2.202 0.169
H -1.253 0.603 -1.382

Product (Å), at 24 kcal/mol:
C -2.060 -1.959 1.904
S -0.676 -2.066 1.087
C 1.640 -0.366 -1.218
C 1.205 0.766 -0.669
O 2.054 1.627 -0.044
C -0.235 1.146 -0.599
F -0.362 2.499 -0.925
H -3.023 -2.064 1.417
H -0.616 1.035 0.418
H -2.077 -1.778 2.974
H 2.685 -0.631 -1.180
H 0.941 -1.042 -1.684
H 1.633 2.492 -0.015
H -0.837 0.563 -1.290

Bond lengths, start to saddle to product (Å; atoms in order): C1–H9 1.09, 1.52, 3.64; S2–C3 1.81, 2.17, 3.68; C6–H9 2.97, 1.27, 1.09